Partners for C#CC1CN1: lowest computed barriers found (gas phase, electronic energies; relative to separate molecules; closed-shell steps only; ±3 kJ/mol)

barrier and reaction energy in kJ/mol
methylborane → CB/C=C/C1CN1   -8   -224
dimethylborane → C=C(B(C)C)C1CN1   23   -203
nitrone → CN1CC=C(C2CN2)O1   52   -199
formonitrile oxide → C#CC1C[NH+]1/C=N\[O-]   79   35
cyclopentadiene → C1=C[C@H]2C[C@@H]1C=C2[C@H]1CN1   86   -138
2-methoxybutadiene → COC1=CCC=C(C2CN2)C1   107   -250
phenol → C=C([C@H]1C=CC=CC1=O)[C@H]1CN1   137   -76
ethanol → C=C(OCC)C1CN1   194   -155
hydroxylamine → C=C(ON)C1CN1   205   -136
hydroxyborane → C#CC(BO)NC   205   -165
acetic acid → C=C(OC(C)=O)C1CN1   213   -111
N,N-dimethylvinylamine → C#CC1CN1CCN(C)C   288   -58